Calculated reaction energies (electronic energies, gas phase; relative to separate molecules; from a machine-learned potential, ±3 kJ/mol)

product, reaction energy (kJ/mol)

**NO[C@@H](N)[C@]1(S)CN1**
NCC(=S)C(N)ON	-46
[CH2-]/[NH+]=C(/S)C(N)ON	+79  (ring opening)
CNC(=S)C(N)ON	-117
**C=C(C)C1CC1.CNC(Br)PN**
CNC(Br)P(N)C(C)(C)C1CC1	-102  (addition)
CN[C@@H](Br)PNC[C@@H](C)C1CC1	-59  (addition)
CN[C@@H](Br)P(N)C[C@@H](C)C1CC1	-102  (addition)